Lowest calculated barriers found (gas phase, no zero-point energy; reactants and products apart; closed-shell steps only; machine-learned potential)

**C=C/C(C)=C/C=O**
→ C=CC(=C)/C=C\O: ΔE = +0.40 ± 0.01 eV   Ea = 1.43 ± 0.01 eV
→ CC1=CCC1C=O: ΔE = +0.47 ± 0.01 eV   Ea = 1.98 ± 0.01 eV
→ C=CC1(C)C=CO1: ΔE = +1.21 ± 0.01 eV   Ea = 2.28 ± 0.01 eV
→ C/C=C(/C)C=C=O: ΔE = +0.01 ± 0.01 eV   Ea = 3.21 ± 0.01 eV


**C=C(Cl)OC.OCC(O)P**
→ CO[C@](C)(Cl)OC[C@H](O)P: ΔE = -1.03 ± 0.03 eV   Ea = 1.94 ± 0.03 eV
→ CO[C@H](Cl)CO[C@@H](P)CO: ΔE = -0.72 ± 0.03 eV   Ea = 2.90 ± 0.03 eV
→ CO[C@H](Cl)COC[C@@H](O)P: ΔE = -0.65 ± 0.03 eV   Ea = 2.98 ± 0.03 eV


**C=CNC(=C)Br.OP1CC=C1Cl**
→ C=C/N=C(/Br)CC1(Cl)CCP1O: ΔE = -1.23 ± 0.04 eV   Ea = 1.66 ± 0.04 eV


**C=C(F)C(C#N)(C=N)NC**
→ C#N.CN/C(C#N)=C(/C)F: ΔE = -0.04 ± 0.03 eV   Ea = 1.86 ± 0.03 eV
→ C#N.C=C(F)C(=C=N)NC: ΔE = +1.32 ± 0.03 eV   Ea = 2.00 ± 0.03 eV
→ C=C(F)/C(C#N)=C/N.C=N: ΔE = +0.14 ± 0.03 eV   Ea = 2.17 ± 0.03 eV
→ C=C(F)/C(C=N)=N\C.[C-]#[NH+]: ΔE = +1.46 ± 0.03 eV   Ea = 2.18 ± 0.03 eV
→ C/C(F)=C(\C#N)C=N.C=N: ΔE = +0.27 ± 0.03 eV   Ea = 2.24 ± 0.03 eV
→ C=C(F)C(=C=N)C=N.C=N: ΔE = +1.50 ± 0.03 eV   Ea = 2.73 ± 0.03 eV
→ C=C(F)C1(NC)C=NC1=N: ΔE = +0.82 ± 0.03 eV   Ea = 3.93 ± 0.03 eV


**C=C(C)C(C)CCSC**
→ C=CSC.CC=C(C)C: ΔE = +0.92 ± 0.03 eV   Ea = 2.44 ± 0.03 eV
→ CSC[C@H]1[C@@H](C)C1(C)C: ΔE = +0.27 ± 0.03 eV   Ea = 3.45 ± 0.09 eV
→ CSCCC1CC1(C)C: ΔE = +0.28 ± 0.03 eV   Ea = 3.72 ± 0.03 eV


**CO[C@](C)(C#CCF)[C@H](O)Br**
→ Br.COC(C)(C#CCF)C=O: ΔE = +0.52 ± 0.04 eV   Ea = 1.45 ± 0.03 eV
→ C=O.CC(=C=CCF)C(O)Br: ΔE = +0.20 ± 0.04 eV   Ea = 1.94 ± 0.03 eV
→ COC(C)=C=CCF.O=CBr: ΔE = +0.23 ± 0.03 eV   Ea = 2.01 ± 0.03 eV
→ CO[C@]1(C)/C(=C\CF)O[C@@H]1Br: ΔE = -0.45 ± 0.03 eV   Ea = 3.03 ± 0.04 eV
→ COC(C)C#CCF.O=CBr: ΔE = +0.46 ± 0.03 eV   Ea = 3.61 ± 0.03 eV


**CNN1CC=C1C#CCl**
→ C=C/C(C#CCl)=N/NC: ΔE = -1.19 ± 0.03 eV   Ea = 0.82 ± 0.03 eV
→ C=N.ClC#CC1=NCC1: ΔE = -0.40 ± 0.03 eV   Ea = 1.76 ± 0.03 eV
→ C/N=N/CC=C=C=CCl: ΔE = -0.74 ± 0.03 eV   Ea = 2.05 ± 0.03 eV


**CC1=CO[C@H]2C[C@@H]12**
→ CC1=CC=COC1: ΔE = -0.56 ± 0.01 eV   Ea = 1.87 ± 0.01 eV
→ C=C/C=C(/C)C=O: ΔE = -0.51 ± 0.01 eV   Ea = 1.92 ± 0.01 eV
→ C=C1C=C(C)CO1: ΔE = -0.68 ± 0.01 eV   Ea = 3.76 ± 0.09 eV
→ CC(C=O)C1C=C1: ΔE = +1.24 ± 0.01 eV   Ea = 3.83 ± 0.01 eV